Isomers by computed energy, eV (gas phase, no zero-point energy; best shapes found; from a machine-learned potential, ±0.02 eV)

C/C=C(O)/N=C/C < C=CN/C(O)=C/C < C/C=[NH+]\C([O-])=C\C < C=C/C(O)=[NH+]\[CH-]C
0.00, 0.24, 0.82, 1.59